Calculated reaction energies (gas phase, no zero-point energy; from a machine-learned potential, ±0.6 kcal/mol)

# C=CNOC(=S)CC=S

| product | reaction energy (kcal/mol) |
|---|---|
| N=CCSC(=O)CC=S | -48.9 |
| C=CNSC(=O)CC=S | -37.4 |
| CC1NO/C(=C/C=S)S1 | -17.3 |
| S=CCC1(S)CC=NO1 | -17.7 |